Calculated relative energies of isomers, kcal/mol (electronic energies, gas phase; best shapes found; ±0.6 kcal/mol)

isomer,energy
NC(=O)C/N=C\S,0.0
C=[N+]([O-])CC(N)=S,46.9
NC12CN(CS1)O2,62.7
N=C1CN(CS)O1,62.8

isomer,energy
CN1CCOC12CN2,0.0
CN(CCO)C1C=N1,17.8
CN1CC=NOCC1,18.3
CN1CCON2CC12,37.8
C=CN(C)C1CN1O,38.0

isomer,energy
COC(=O)C(P)S,0.0
COPC(S)C=O,8.4
COC(C=S)PO,15.2
CO[C@@H]1OP[C@@H]1S,16.9

isomer,energy
C=NSN(C)CNC=O,0.0
CN1CNN(CC=O)S1,33.2
CN1CNN(/C=C/O)S1,41.8
C[NH+]([S-])C/N=N/CC=O,45.1

isomer,energy
N=C1N[C@@H](O)[C]N(S)[C@@H]1Cl,0.0
N=C(N)C(Cl)[N+](S)=C=C[O-],2.7
N=C(N)C(Cl)N(S)C#CO,4.3
N=C(N)C(Cl)[N+]([S-])=C=CO,6.4
N=C1N[C@@H]([C]O)N(S)[C@@H]1Cl,8.4

isomer,energy
C[C@@H]1C=N[C@H](O)[C@H]1Cl,0.0
CC1=C(Cl)C(O)NC1,4.0
CC(C=N)/C(Cl)=C/O,13.7
C[C@@H]1[C@H](N)[C@@]1(Cl)C=O,17.9
C[C@@H]1C=N[C@@]1(Cl)CO,24.1

isomer,energy
CCOC1CN=N[SiH2]C1,0.0
CCOC1(C)CN=N[SiH2]1,4.5
C=C(C/N=N\[SiH3])OCC,22.4

isomer,energy
N=C=C(Cl)/C=C/O,0.0
N=C=C(Cl)/C=C\O,0.3
OC1C=C(Cl)[C]N1,9.0
[OH2+]C1C=C(Cl)[C-]=N1,76.1

isomer,energy
CBC(C=O)c1cccs1,0.0
CBC(=O)/C=C1\CC=CS1,17.0
C[BH2-]C(C#[O+])c1cccs1,25.3

isomer,energy
C[C@@H]1NC(=N)/C(=C\O)[C@H]1N,0.0
C[C@@H]1N=C(N)/C(=C\O)[C@H]1N,5.6
CC1=NC(N)=C(CO)C1N,12.3
C[C@H](N=C=N)[C@H](N)/C=C/O,29.8
C/C=N/C(N)=C1/[C@@H](O)[C@H]1N,52.0